Reactions found by calculation (electronic energies, gas phase; reactants and products apart; closed-shell steps only; machine-learned potential)

O=[C:2]=N[CH3:1].[CH:3]#[N:4]>>O=[C:2](N=[CH2:1])[CH:3]=[NH:4]
broken C1–H5; formed C2–C3, H5–N4
Ea = 192 ± 2 kJ/mol   reaction energy 35 ± 2 kJ/mol

O=[C:2]=N[CH3:1].[CH:3]#[N:4]>>O=[C:2](N=[CH2:1])[N:4]=[CH2:3]
broken C1–H5; formed C2–N4, H5–C3
Ea = 199 ± 2 kJ/mol   reaction energy 40 ± 2 kJ/mol

C[N:1]=[C:2]=O.N#[CH:3]>>C[NH:1][C:2](=O)[C:3]#N
broken C3–H4; formed N1–H4, C2–C3
Ea = 201 ± 2 kJ/mol   reaction energy -65 ± 2 kJ/mol

CN=[C:1]=[O:2].N#[CH:3]>>C/N=[C:1](/[OH:2])[C:3]#N
broken C3–H4; formed C1–C3, O2–H4
Ea = 216 ± 2 kJ/mol   reaction energy -11 ± 2 kJ/mol

O=[C:3]=[N:2][CH3:1].[CH:4]#[N:5]>>O=[C:3]1[CH2:1][N:2]1[CH:4]=[NH:5]
broken C1–H6; formed C1–C3, N2–C4, H6–N5
Ea = 277 ± 2 kJ/mol   reaction energy 101 ± 2 kJ/mol

O=C=NC[c:1]1cc[c:2](Cl)cc1.[CH:3]#[N:4]>>O=C=NC[C@@:1]12C=C[C@@:2](Cl)(C=C1)[CH:3]=[N:4]2
formed C1–N4, C2–C3
Ea = 181 ± 4 kJ/mol   reaction energy 87 ± 4 kJ/mol

O=[C:2]=N[CH2:1]c1ccc(Cl)cc1.[CH:3]#[N:4]>>O=[C:2](/N=[CH:1]\c1ccc(Cl)cc1)[CH:3]=[NH:4]
broken C1–H5; formed C2–C3, H5–N4
Ea = 182 ± 4 kJ/mol   reaction energy 15 ± 4 kJ/mol

O=[C:2]=N[CH2:1]c1ccc(Cl)cc1.[CH:3]#[N:4]>>O=[C:2](/N=[CH:1]\c1ccc(Cl)cc1)[N:4]=[CH2:3]
broken C1–H5; formed C2–N4, H5–C3
Ea = 183 ± 4 kJ/mol   reaction energy 15 ± 4 kJ/mol

O=[C:2]=[N:1]Cc1ccc(Cl)cc1.[FH:3]>>O=[C:2]([NH:1]Cc1ccc(Cl)cc1)[F:3]
broken F3–H4; formed N1–H4, C2–F3
Ea = 125 ± 4 kJ/mol   reaction energy -76 ± 4 kJ/mol

O=C=NC[c:1]1ccc(Cl)c[cH:2]1.[FH:3]>>O=C=NC[C:1]1([F:3])C=CC(Cl)=C[CH2:2]1
broken F3–H4; formed C1–F3, C2–H4
Ea = 252 ± 4 kJ/mol   reaction energy 76 ± 4 kJ/mol

O=C=NCc1ccc(Cl)[cH:2][cH:1]1.[FH:3]>>O=C=NCC1=CC=C(Cl)[CH:2]([F:3])[CH2:1]1
broken F3–H4; formed C1–H4, C2–F3
Ea = 271 ± 4 kJ/mol   reaction energy 81 ± 4 kJ/mol

O=C=NCc1cc[c:1](Cl)[cH:2]c1.[FH:3]>>O=C=NCC1=C[CH2:2][C:1](Cl)([F:3])C=C1
broken F3–H4; formed C1–F3, C2–H4
Ea = 274 ± 4 kJ/mol   reaction energy 75 ± 4 kJ/mol

O=C=NCc1cc[c:1](Cl)[cH:2]c1.[FH:3]>>O=C=NCC1=C[C@@H:2]([F:3])[C@H:1](Cl)C=C1
broken F3–H4; formed C1–H4, C2–F3
Ea = 285 ± 4 kJ/mol   reaction energy 89 ± 4 kJ/mol

COc1ccc(C[N:1]=[C:2]=O)cc1.[FH:3]>>COc1ccc(C[NH:1][C:2](=O)[F:3])cc1
broken F3–H4; formed N1–H4, C2–F3
Ea = 121 ± 4 kJ/mol   reaction energy -75 ± 4 kJ/mol

COc1ccc(CN=[C:1]=[O:2])cc1.[FH:3]>>COc1ccc(C/N=[C:1](/[OH:2])[F:3])cc1
broken F3–H4; formed C1–F3, O2–H4
Ea = 162 ± 4 kJ/mol   reaction energy 13 ± 4 kJ/mol

C[N:1]=[C:2]=O.[FH:3]>>C[NH:1][C:2](=O)[F:3]
broken F3–H4; formed N1–H4, C2–F3
Ea = 123 ± 1 kJ/mol   reaction energy -73 ± 2 kJ/mol

CN=[C:1]=[O:2].[FH:3]>>C/N=[C:1](/[OH:2])[F:3]
broken F3–H4; formed C1–F3, O2–H4
Ea = 156 ± 1 kJ/mol   reaction energy 10 ± 2 kJ/mol

O=C=[N:2][CH3:1].[FH:3]>>O=C=[NH:2].[CH3:1][F:3]
broken C1–N2, F3–H4; formed C1–F3, N2–H4
Ea = 311 ± 2 kJ/mol   reaction energy 25 ± 2 kJ/mol

O=[C:2]=[N:1]CC1CC1.[FH:3]>>O=[C:2]([NH:1]CC1CC1)[F:3]
broken F3–H4; formed N1–H4, C2–F3
Ea = 122 ± 2 kJ/mol   reaction energy -72 ± 2 kJ/mol

C1CC1CN=[C:1]=[O:2].[FH:3]>>C1CC1C/N=[C:1](/[OH:2])[F:3]
broken F3–H4; formed C1–F3, O2–H4
Ea = 159 ± 2 kJ/mol   reaction energy 16 ± 2 kJ/mol

O=[C:2]=[N:1]CCl.[FH:3]>>O=[C:2]([NH:1]CCl)[F:3]
broken F3–H4; formed N1–H4, C2–F3
Ea = 129 ± 2 kJ/mol   reaction energy -79 ± 2 kJ/mol

ClCN=[C:1]=[O:2].[FH:3]>>ClC/N=[C:1](/[OH:2])[F:3]
broken F3–H4; formed C1–F3, O2–H4
Ea = 168 ± 2 kJ/mol   reaction energy 8 ± 2 kJ/mol

O=C=N[CH2:1][Cl:2].[FH:3]>>O=C=N[CH2:1][F:3].[ClH:2]
broken C1–Cl2, F3–H4; formed C1–F3, Cl2–H4
Ea = 196 ± 2 kJ/mol   reaction energy 11 ± 2 kJ/mol

O=C=[N:2][CH2:1]Cl.[FH:3]>>Cl[CH2:1][F:3].O=C=[NH:2]
broken C1–N2, F3–H4; formed C1–F3, N2–H4
Ea = 292 ± 2 kJ/mol   reaction energy 17 ± 2 kJ/mol

N[C:1](CN=C=O)=[O:2].[FH:3]>>N[C:1](CN=C=O)([OH:2])[F:3]
broken F3–H4; formed C1–F3, O2–H4
Ea = 105 ± 2 kJ/mol   reaction energy 7 ± 2 kJ/mol

NC(=O)C[N:1]=[C:2]=O.[FH:3]>>NC(=O)C[NH:1][C:2](=O)[F:3]
broken F3–H4; formed N1–H4, C2–F3
Ea = 128 ± 2 kJ/mol   reaction energy -77 ± 2 kJ/mol

NC(=O)CN=[C:1]=[O:2].[FH:3]>>NC(=O)C/N=[C:1](/[OH:2])[F:3]
broken F3–H4; formed C1–F3, O2–H4
Ea = 143 ± 2 kJ/mol   reaction energy 6 ± 2 kJ/mol

O=[C:2]=[N:1]CCCl.[FH:3]>>O=[C:2]([NH:1]CCCl)[F:3]
broken F3–H4; formed N1–H4, C2–F3
Ea = 133 ± 2 kJ/mol   reaction energy -76 ± 2 kJ/mol

ClCCN=[C:1]=[O:2].[FH:3]>>ClCC/N=[C:1](/[OH:2])[F:3]
broken F3–H4; formed C1–F3, O2–H4
Ea = 163 ± 2 kJ/mol   reaction energy 10 ± 2 kJ/mol

O=[C:2]=[N:1]C[SiH3].[FH:3]>>O=[C:2]([NH:1]C[SiH3])[F:3]
broken F3–H4; formed N1–H4, C2–F3
Ea = 124 ± 2 kJ/mol   reaction energy -71 ± 2 kJ/mol

[FH:3].[SiH3]CN=[C:1]=[O:2]>>[SiH3]C/N=[C:1](/[OH:2])[F:3]
broken F3–H4; formed C1–F3, O2–H4
Ea = 152 ± 2 kJ/mol   reaction energy 7 ± 2 kJ/mol

O=C=[N:2][CH2:1][SiH3].[FH:3]>>O=C=[NH:2].[SiH3][CH2:1][F:3]
broken C1–N2, F3–H4; formed C1–F3, N2–H4
Ea = 276 ± 2 kJ/mol   reaction energy 34 ± 2 kJ/mol

CCCN=[C:1]=[O:2].O[OH:3]>>CCC/N=[C:1](/[OH:2])[O:3]O
broken O3–H4; formed C1–O3, O2–H4
Ea = 176 ± 2 kJ/mol   reaction energy 10 ± 2 kJ/mol

O=[C:1]=NCC#[N:2].[SH2:3]>>[O-]/[C:1](=N/CC#[NH+:2])[SH:3]
broken S3–H4; formed C1–S3, N2–H4
Ea = 237 ± 2 kJ/mol   reaction energy 198 ± 2 kJ/mol

O=C=NCC#[N:1].[SH2:2]>>O=C=NC[C][NH:1][SH:2]
broken S2–H3; formed N1–S2, N1–H3
Ea = 248 ± 2 kJ/mol   reaction energy 173 ± 2 kJ/mol